Addition, calculated barrier (gas phase, no zero-point energy; relative to separate molecules; closed-shell steps only)

(barrier; kcal/mol)
C=CO.Cc1ccco1 → C=COC1(C)C=CCO1: 48.6 ± 0.4
BO.CC#Cc1ccco1 → CC#CC1=CC(BO)CO1: 26.2 ± 0.7
CNC.O=[N+]([O-])c1ccco1 → CN(C)[C@H]1C=C[C@H]([N+](=O)[O-])O1: 36.9 ± 0.8
B.COc1ccc(-c2ccco2)cc1 → BC1C=CO/C1=C1\C=CC(OC)=CC1: 24.1 ± 1.0
Cl.NC=O → NC(O)Cl: 14.1 ± 0.3
C=CCC=O.CBC → CB(C)CCCC=O: 4.0 ± 0.6
CS.Oc1ccco1 → O[C@H]1C=C[C@H](CS)O1: 64.6 ± 0.6
CBC.O=C[N+](=O)[O-] → CB(C)OC[N+](=O)[O-]: 6.2 ± 0.6
C#CC=O.F → O=C/C=C/F: 51.0 ± 0.3
C[Si](C)(C)c1ccco1.O=CO → C[Si](C)(C)C1(OC=O)CC=CO1: 34.6 ± 0.8
Brc1ccco1.P → P[C@H]1C=C[C@H](Br)O1: 42.6 ± 0.5
C=CC=C.O=CC1CC1 → C/C=C\C[C@H]1C[C@H]1C=O: 58.3 ± 0.4
C=CC=C.O=Cc1ccco1 → C=CC(C)C(=O)c1ccco1: 61.2 ± 0.5
CBC.O=Cc1ccccc1 → CB(C)OCc1ccccc1: 2.8 ± 0.8
C=C/C=C/OC.COCC=O → COC/C=C\CC(=O)COC: 35.5 ± 0.4